Substituent effects on [R]C1=CC(=O)NC1=O with phosphaethene (addition), calculated (electronic energies, gas phase; relative to separate molecules; lowest routes found; machine-learned potential, ±0.8 kcal/mol)

R = propynyl: C=P.CC#CC1=CC(=O)NC1=O → CC#CC1=CC(=O)N(PC)C1=O

| R | barrier (kcal/mol) | reaction energy (kcal/mol) |
|---|---|---|
| fluoro | 42.5 | -34.1 |
| methylsulfinyl | 42.7 | -34.4 |
| propynyl | 42.9 | -34.1 |
| acetoxy | 43.8 | -34.2 |
| methoxy | 44.7 | -34.1 |
| methylthio | 44.7 | -34.2 |
| 2-hydroxyethyl | 44.9 | -35.1 |